Loss of acetylene: 4 computed examples (electronic energies, gas phase; products apart; closed-shell steps only)

(barrier, reaction energy; kJ/mol)
- C#CO/C(F)=C(\N)C[SiH3] → C#C.N=C(C[SiH3])C(=O)F: 198 ± 9, -95 ± 3
- C=CC(C=N)C(=C)O → C#C.C/C(O)=C\C=N: 298 ± 2, 135 ± 2
- C=CC(C)=C=C=S → C#C.CC#CC=S: 327 ± 2, 194 ± 2
- C=CC([SiH2]OCC)C(=C)C → C#C.CCO[SiH2]C=C(C)C: 285 ± 3, 150 ± 3